Loss of water: 6 computed examples (gas phase, electronic energies; products apart; closed-shell steps only; ±0.03 eV)

(barrier, reaction energy; eV)
- CCNC(O)(O)CCF → CCNC(=O)CCF.O: 1.66, -0.23
- CPC(C)(O)OC(C)C → C/P=C(\C)OC(C)C.O: 2.52, +0.50
- O=C=NC#CNC(O)Br → O.O=C=NC#C/N=C\Br: 2.53, +0.46
- COCC(N)NO → COCC(=N)N.O: 2.64, -1.62
- ON1[C@@H]2C=CC[C@@H]21 → C1=CC2N=C2C1.O: 3.00, +0.36
- CN[C@@](O)(F)[C@H](C)N → CN/C(F)=C(\C)N.O: 3.72, +1.02